Computed reactions, easiest found (electronic energies, gas phase; reactants and products apart; closed-shell steps only)

Reactant: COC1BC1.O=C1PCC1=S
Product: C=COC.S=C1CPC12BO2
Barrier: -2.3 ± 0.8 kcal/mol
Reaction energy: -37.6 ± 0.8 kcal/mol

Reactant: COC1BC1.O=C1PCC1=S
Product: COC1BOC2=C(CP2)SC1
Barrier: 29.9 ± 0.9 kcal/mol
Reaction energy: -85.0 ± 0.8 kcal/mol

* * *

Reactant: NC1(S)CCC(=O)CO1
Product: [NH3+]C1([S-])CCC(=O)CO1
Barrier: 29.9 ± 0.6 kcal/mol
Reaction energy: +18.2 ± 0.6 kcal/mol

Reactant: NC1(S)CCC(=O)CO1
Product: NC(=S)CCC(=O)CO
Barrier: 35.5 ± 0.6 kcal/mol
Reaction energy: -8.3 ± 0.7 kcal/mol

Reactant: NC1(S)CCC(=O)CO1
Product: N=C(S)CCC(=O)CO
Barrier: 49.5 ± 0.6 kcal/mol
Reaction energy: +4.8 ± 0.7 kcal/mol

Reactant: NC1(S)CCC(=O)CO1
Product: N[C@@]12CC[C@@](O)(CO1)S2
Barrier: 54.6 ± 0.6 kcal/mol
Reaction energy: -0.6 ± 0.6 kcal/mol

Reactant: NC1(S)CCC(=O)CO1
Product: NC1(S)CCC(O)=CO1
Barrier: 70.1 ± 0.6 kcal/mol
Reaction energy: +8.4 ± 0.7 kcal/mol

Reactant: NC1(S)CCC(=O)CO1
Product: NC1(S)CC=C(O)CO1
Barrier: 70.5 ± 0.6 kcal/mol
Reaction energy: +8.6 ± 0.6 kcal/mol

* * *

Reactant: C/N=C(\C)CS.CNCP
Product: CNCPC(C)(CS)NC
Barrier: 35.9 ± 0.7 kcal/mol
Reaction energy: -16.1 ± 0.7 kcal/mol

* * *

Reactant: CCCN(O)PCC
Product: CCC/N=P/CC.O
Barrier: 50.4 ± 0.6 kcal/mol
Reaction energy: -22.1 ± 0.6 kcal/mol

Reactant: CCCN(O)PCC
Product: CCCN=[PH](O)CC
Barrier: 51.9 ± 2.1 kcal/mol
Reaction energy: -47.3 ± 0.6 kcal/mol

Reactant: CCCN(O)PCC
Product: CC/C=N\PCC.O
Barrier: 66.1 ± 0.6 kcal/mol
Reaction energy: -24.8 ± 0.6 kcal/mol

* * *

Reactant: C=C1[C@@H](C)N2O[C@H]12
Product: C=C=CO/N=C/C
Barrier: 36.2 ± 0.5 kcal/mol
Reaction energy: -1.0 ± 0.5 kcal/mol

Reactant: C=C1[C@@H](C)N2O[C@H]12
Product: C=C1C(=O)NC1C
Barrier: 38.5 ± 2.1 kcal/mol
Reaction energy: -67.9 ± 0.5 kcal/mol

Reactant: C=C1[C@@H](C)N2O[C@H]12
Product: C[C@H]1N2C[C@@]12C=O
Barrier: 44.9 ± 2.1 kcal/mol
Reaction energy: -28.0 ± 0.5 kcal/mol

Reactant: C=C1[C@@H](C)N2O[C@H]12
Product: C=C1C=[N+]([O-])C1C
Barrier: 46.2 ± 2.1 kcal/mol
Reaction energy: -15.0 ± 0.5 kcal/mol

Reactant: C=C1[C@@H](C)N2O[C@H]12
Product: C=C1C(C)=NC1O
Barrier: 49.3 ± 2.1 kcal/mol
Reaction energy: -47.1 ± 0.5 kcal/mol

* * *

Reactant: CO/C=C/[SiH3].O=C1CCNN1
Product: COC(C[SiH3])OC1=NNCC1
Barrier: 41.8 ± 0.8 kcal/mol
Reaction energy: -9.2 ± 0.8 kcal/mol